Calculated reactions, lowest barriers found (gas phase, no zero-point energy; relative to separate molecules; products apart, ions in contact; from a machine-learned potential)

Reactions of COCC(=S)C(C)(O)PC

| product | barrier (eV) | reaction energy (eV) | kind |
|---|---|---|---|
| C=P.COC/C(S)=C(\C)O | 1.36 ± 0.03 | 1.01 ± 0.03 |  |
| C=C(S)C(C)(O)PC.C=O | 1.94 ± 0.03 | 0.61 ± 0.03 | loss of formaldehyde |
| COCC(=S)/C(C)=P/C.O | 2.21 ± 0.03 | 0.42 ± 0.03 | loss of water |
| CO/C=C(/S)C(C)(O)PC | 2.48 ± 0.03 | 0.09 ± 0.03 | [1,3] hydrogen shift |
| C=C(PC)C(=S)COC.O | 3.06 ± 0.03 | 0.62 ± 0.03 | loss of water |

---

Reactions of BrC1=C2CNC2C1

| product | barrier (eV) | reaction energy (eV) | kind |
|---|---|---|---|
| C=C(Br)C1=CNC1 | 1.05 ± 0.02 | -1.46 ± 0.02 | ring opening |
| C=C=C(Br)CC=N | 1.70 ± 0.09 | -1.46 ± 0.02 |  |
| Br[C@H]1C[C@@H]2N3C[C@@]123 | 2.70 ± 0.02 | -0.11 ± 0.02 |  |
| BrC1=CCC12CN2 | 3.00 ± 0.02 | -1.07 ± 0.02 |  |

---

Reactions of CC1=CC1(C)C(=O)Br

| product | barrier (eV) | reaction energy (eV) | kind |
|---|---|---|---|
| C=C=C/C(C)=C(\O)Br | 1.85 ± 0.02 | 0.19 ± 0.02 |  |
| CC1=CC(=O)C1(C)Br | 2.27 ± 0.03 | -0.87 ± 0.02 |  |
| CC(=C=O)/C=C(/C)Br | 2.35 ± 0.03 | -0.67 ± 0.02 |  |
| CC(=C=O)/C(C)=C\Br | 2.59 ± 0.03 | -0.59 ± 0.02 |  |

---

Reactions of CC1=NCNN2C=C12

| product | barrier (eV) | reaction energy (eV) | kind |
|---|---|---|---|
| C/C(=N/C=N)C1C=N1 | 1.72 ± 0.09 | -1.94 ± 0.03 |  |
| CC1=NC[NH2+]C12[C-]=N2 | 2.30 ± 0.02 | -1.06 ± 0.02 |  |
| CC1=CC=NNC=N1 | 2.39 ± 0.09 | -2.87 ± 0.02 |  |
| CC1=C=CNNC=N1 | 2.56 ± 0.09 | -1.09 ± 0.03 |  |

---

Reactions of C#CC(OC)(OC)C(N)OC

| product | barrier (eV) | reaction energy (eV) | kind |
|---|---|---|---|
| C=C=C(OC)C(N)OC.C=O | 1.94 ± 0.03 | 0.62 ± 0.03 | loss of formaldehyde |
| C=C=C(OC)OC.COC=N | 2.15 ± 0.03 | 0.50 ± 0.03 |  |
| C#CC(C=N)(OC)OC.CO | 2.60 ± 0.03 | 0.83 ± 0.03 | loss of methanol |
| C=C1NC(OC)C1(OC)OC | 3.24 ± 0.03 | -0.49 ± 0.03 |  |
| COC1NC=CC1(OC)OC | 3.63 ± 0.03 | -1.22 ± 0.03 |  |

---

Reactions of CC(C)C(Br)=C=CBr

| product | barrier (eV) | reaction energy (eV) | kind |
|---|---|---|---|
| Br.C#CC(Br)=C(C)C | 2.09 ± 0.03 | 0.69 ± 0.03 | loss of hydrogen bromide |
| C#CC(Br)(Br)C(C)C | 2.21 ± 0.09 | 0.24 ± 0.02 | [1,3] shift of a group |
| CC(C)C1=C(Br)C1Br | 2.48 ± 0.09 | 0.54 ± 0.02 |  |
| BrC#CCBr.C=CC | 2.76 ± 0.02 | 1.49 ± 0.03 | loss of propene |
| CC(=C=CBr)C(C)Br | 3.56 ± 0.03 | -0.16 ± 0.02 |  |

---

Reactions of CN(C)PC(C)(N)Cl

| product | barrier (eV) | reaction energy (eV) | kind |
|---|---|---|---|
| C/C(N)=P/N(C)C.Cl | 0.79 ± 0.02 | 0.54 ± 0.02 | loss of hydrogen chloride |
| CC(N)=[PH]=[N+](C)C.[Cl-] | 0.87 ± 0.03 | 0.40 ± 0.02 | dissociation |
| C=C(N)PN(C)C.Cl | 1.28 ± 0.02 | 0.90 ± 0.02 | loss of hydrogen chloride |
| C=C(N)Cl.CN(C)P | 2.76 ± 0.03 | 1.32 ± 0.02 |  |

---

Reactions of C=C=NC(C)(O)CBr

| product | barrier (eV) | reaction energy (eV) | kind |
|---|---|---|---|
| CC#N.CC(=O)CBr | 0.99 ± 0.03 | -0.67 ± 0.02 |  |
| C=C(O)CBr.CC#N | 1.62 ± 0.03 | -0.23 ± 0.02 |  |
| C/C(O)=C\Br.CC#N | 1.64 ± 0.02 | -0.19 ± 0.02 |  |
| C=C=N.CC(=O)CBr | 2.12 ± 0.02 | 0.54 ± 0.02 |  |
| C=C=NCC(C)(O)Br | 2.15 ± 0.02 | -0.03 ± 0.02 |  |

---

Reactions of CC(=C=O)N=O.NC#CC=O

| product | barrier (eV) | reaction energy (eV) | kind |
|---|---|---|---|
| C/C(=C/OC(N)=C=C=O)N=O | 1.08 ± 0.04 | -1.24 ± 0.03 | addition |
| C=C(N=O)C(=O)OCC#CN | 1.64 ± 0.09 | -0.68 ± 0.03 | addition |

---

Reactions of C=CCSC(O)Cl

| product | barrier (eV) | reaction energy (eV) | kind |
|---|---|---|---|
| C=CCSC=O.Cl | 1.07 ± 0.02 | 0.07 ± 0.02 | loss of hydrogen chloride |
| C=CC.OC(=S)Cl | 1.94 ± 0.02 | 0.42 ± 0.02 | loss of propene |
| C=CCS.O=CCl | 2.08 ± 0.02 | 0.41 ± 0.02 |  |
| C=CCCl.OC=S | 2.09 ± 0.02 | 0.45 ± 0.02 |  |
| C[C@H]1CS[C@H](Cl)O1 | 2.22 ± 0.02 | -0.65 ± 0.02 |  |
| C[C@H]1CS[C@@H](Cl)O1 | 2.33 ± 0.02 | -0.58 ± 0.02 |  |
| ClC1OCCCS1 | 2.92 ± 0.02 | -0.50 ± 0.02 |  |

---

Reactions of FC1C=NOC1.O=c1[nH]sc(=O)o1

| product | barrier (eV) | reaction energy (eV) | kind |
|---|---|---|---|
| O=c1oc(O[C@H]2NOC[C@@H]2F)ns1 | 0.69 ± 0.04 | 0.00 ± 0.04 | addition |
| F.O=c1oc(=O)n(C2C=NOC2)s1 | 1.55 ± 0.04 | -0.39 ± 0.04 |  |
| O=C1NS[C@](O)(C2=NOC[C@H]2F)O1 | 3.24 ± 0.04 | -0.05 ± 0.04 | addition |

---

Reactions of CCCC1=CS1

| product | barrier (eV) | reaction energy (eV) | kind |
|---|---|---|---|
| CCCC=C=S | 1.47 ± 0.09 | -1.10 ± 0.02 |  |
| S=C1CCCC1 | 1.54 ± 0.02 | -2.00 ± 0.02 |  |
| CCC=C=CS | 1.78 ± 0.02 | -0.59 ± 0.02 |  |